Computed reactions, easiest found (gas phase, electronic energies; products apart; from a machine-learned potential, ±0.6 kcal/mol)

**CNNC(C)CN=O**

| product | barrier (kcal/mol) | reaction energy (kcal/mol) | kind |
|---|---|---|---|
| C/C=N/NC.C=NO | 23.9 | -1.0 |  |
| C/C=N\NC.C=NO | 26.9 | -0.6 |  |
| CC1CN(O)N(C)N1 | 30.5 | -9.4 |  |
| CNNC1(C)CN1O | 63.5 | 3.5 |  |
| CNNC(C)/C=N\O | 65.0 | -15.2 | [1,3] hydrogen shift |
| C=N.CC(N)CN=O | 72.8 | -4.4 |  |